Calculated reactions (electronic energies, gas phase; relative to separate molecules; closed-shell steps only)

From C#CCC1CO1.C=C/C=C/OC
→ CO[C@@H]1C=CCC=C1C[C@@H]1CO1: barrier 1.14 ± 0.02 eV
→ C=C[C@@H](C=C=C[C@H]1CO1)COC: barrier 1.72 ± 0.02 eV
→ C=C=C[C@@H](/C=C/C[C@@H]1CO1)OC: barrier 2.00 ± 0.02 eV
→ C#CC[C@@]1([C@H](/C=C\C)OC)CO1: barrier 2.44 ± 0.02 eV
→ C/C=C/[C@@H](C#CC[C@@H]1CO1)OC: barrier 2.95 ± 0.02 eV

---

From C=C/C=C\OC.COCC1CO1
→ COC/C=C\CCOCC1CO1: barrier 2.51 ± 0.09 eV
→ COC/C=C\CC1(COC)CO1: barrier 2.77 ± 0.09 eV

---

From C=C/C=C/OC.c1coc(C2CO2)c1
→ CO[C@@H]1C=CC[C@@H]2C=CO[C@@]21[C@@H]1CO1: barrier 1.43 ± 0.03 eV
→ C=C/C=C/OC[C@@]1([C@@H]2CO2)C=CCO1: barrier 2.93 ± 0.03 eV

---

From C=CC(=C)OC.ClCC1CO1
→ COC1=CCC(CCl)COC1: barrier 2.08 ± 0.09 eV
→ CO/C(C)=C/C[C@@H](Cl)[C@H]1CO1: barrier 2.21 ± 0.03 eV
→ C=C[C@@](C)(OC)[C@H](Cl)[C@H]1CO1: barrier 2.31 ± 0.09 eV
→ C=C(OC)[C@@H](C)[C@@H](Cl)[C@H]1CO1: barrier 2.38 ± 0.09 eV
→ CO/C(C)=C/CC1(CCl)CO1: barrier 2.38 ± 0.03 eV
→ C=C(OC)[C@@H](C)[C@@H](Cl)[C@@H]1CO1: barrier 2.38 ± 0.09 eV
→ C/C=C(\C[C@@H]1O[C@H]1CCl)OC: barrier 2.60 ± 0.03 eV
→ C/C=C(\C[C@@H]1O[C@@H]1CCl)OC: barrier 2.60 ± 0.09 eV
→ C=C(CC[C@@H](Cl)[C@@H]1CO1)OC: barrier 3.59 ± 0.03 eV